Calculated relative energies of isomers, kcal/mol (electronic energies, gas phase; best shapes found; ±0.6 kcal/mol)

CC(C)[C@@H]1COC[C@@H]1F < CC(C)[C@@H]1COC[C@H]1F < CC(C)[C@@H]1CO[C@]1(C)F < C=C(F)CC(O)C(C)C < C=C(F)C(CO)C(C)C
0.0, 1.4, 3.0, 5.1, 7.4